Loss of hydrogen chloride, calculated barrier and reaction energy (gas phase, electronic energies; products apart; closed-shell steps only; from a machine-learned potential)

barrier, reaction energy in kcal/mol
- CC/N=C(\Cl)C1CN1 → CCN=C=C1CN1.Cl: 50.5 ± 0.6, +47.4 ± 0.6
- C[C@H]1CN[C@@](C)(Cl)[C@H]1Br → CC1=NC[C@H](C)[C@@H]1Br.Cl: 19.2 ± 0.7, +9.6 ± 0.6
- CCC(S)(Cl)CC(C)C → C/C=C(/S)CC(C)C.Cl: 40.0 ± 0.7, +14.3 ± 0.6
- Cc1nn(Cl)[nH]so1 → CC(=O)/N=N\N=S.Cl: 24.6 ± 0.6, +0.8 ± 2.1
- CC1(Cl)CN=C1O → C=C1CN=C1O.Cl: 60.4 ± 0.5, +20.8 ± 0.5
- NC#CCC(O)(S)Cl → Cl.NC#CCC(=O)S: 36.6 ± 0.6, +1.4 ± 0.6
- OC1(Cl)C=CCSC1 → Cl.O=C1C=CCSC1: 29.7 ± 0.6, +5.1 ± 0.6
- [BH3-][N+](C)(C)CC(=O)Cl → C[N+]1(C)[BH2-]C(=O)C1.Cl: 35.4 ± 0.6, +10.9 ± 0.6